Loss of ethanol, calculated (electronic energies, gas phase; products apart; closed-shell steps only; from a machine-learned potential, ±0.5 kcal/mol)

(reaction energy; kcal/mol)
COC(O)(CO)CCO>>CCO.COC(=O)CO  0
COC(O)(CC#N)CCO>>CCO.COC(=O)CC#N  2
COC(O)CCO>>CCO.COC=O  3
COC(O)(CCO)CC(F)(F)F>>CCO.COC(=O)CC(F)(F)F  -2
COC(C)(O)CCO>>CCO.COC(C)=O  -2
CC#CCC(O)(CCO)OC>>CC#CCC(=O)OC.CCO  3